Computed reactions and their energies (electronic energies, gas phase; reactants and products apart; closed-shell steps only)

reactant: C=C(CO)CC#CC
product: C=C=C1CC1(C)CO
reaction energy: 15.5 ± 0.3 kcal/mol

reactant: C=C(CO)CC#CC
product: C=C1CO/C(=C/C)C1
reaction energy: -21.8 ± 0.3 kcal/mol

reactant: C=C(CO)CC#CC
product: CC1=CC=C(CO)C1
reaction energy: -33.0 ± 0.3 kcal/mol

reactant: C=C(CO)CC#CC
product: C=C1CC=C(C)OC1
reaction energy: -28.0 ± 0.3 kcal/mol


reactant: C[C@H](O)N(C)[C@@H](Br)OF
product: C[C@H](O)N(C)[C@H](F)OBr
reaction energy: -46.8 ± 0.6 kcal/mol

reactant: C[C@H](O)N(C)[C@@H](Br)OF
product: CC=O.CNC(Br)OF
reaction energy: 15.4 ± 0.6 kcal/mol


reactant: C[SiH2]/C(=C/S)CN
product: C[SiH2]/C(C=S)=C/N.[H][H]
reaction energy: 16.8 ± 0.5 kcal/mol

reactant: C[SiH2]/C(=C/S)CN
product: C=C=CS.C[SiH2]N
reaction energy: 18.6 ± 0.5 kcal/mol

reactant: C[SiH2]/C(=C/S)CN
product: C[Si@H]1[C@H](S)[C@H]1CN
reaction energy: 12.9 ± 0.5 kcal/mol

reactant: C[SiH2]/C(=C/S)CN
product: C[SiH2]C1(CS)CN1
reaction energy: 13.5 ± 0.5 kcal/mol


reactant: CBC(N)C=N.CC1=NOC1=N
product: CBC(C=N)NC(=N)/C(C)=N\O
reaction energy: -34.7 ± 0.8 kcal/mol